Calculated reaction path (electronic energies, gas phase; ±0.7 kcal/mol)

C[C@@H]1/C(=C(/O)CN)O[C@H]1N → C[C@@H](C=N)C(=O)[C@@H](O)CN

22
reactant, positions in Å
C -0.4 0.7 -1.9
C -0.6 1.0 -0.4
C -0.2 -0.0 0.6
C 0.8 -0.8 0.9
O 0.7 -1.7 1.8
C 2.2 -0.7 0.3
N 2.5 -1.9 -0.5
O -1.5 -0.1 1.1
C -2.1 0.8 0.1
N -2.7 1.9 0.6
H -1.0 1.4 -2.5
H 0.6 0.8 -2.2
H -0.8 -0.3 -2.2
H -0.3 2.0 -0.2
H -0.2 -1.8 2.1
H 2.2 0.2 -0.4
H 2.9 -0.4 1.0
H 3.5 -1.9 -0.8
H 2.4 -2.7 0.1
H -2.7 0.2 -0.5
H -2.2 2.4 1.3
H -3.6 1.7 1.0

22
transition state, 30.9 kcal/mol above the reactant
C -1.1 -0.1 -2.3
C -0.7 0.5 -0.9
C -0.5 -0.6 0.1
C 0.6 -0.6 0.9
O 0.6 -1.5 1.9
C 1.9 0.1 0.8
N 2.9 -0.8 0.1
O -1.5 -1.3 0.3
C -2.0 1.1 -0.3
N -1.8 1.6 0.9
H -1.5 0.7 -3.0
H -0.2 -0.4 -2.8
H -1.8 -0.9 -2.2
H 0.0 1.3 -1.0
H -0.2 -2.0 1.8
H 1.8 1.0 0.1
H 2.3 0.5 1.8
H 3.9 -0.4 0.3
H 2.9 -1.7 0.6
H -2.9 1.1 -0.7
H -0.9 1.3 1.4
H -2.6 1.9 1.5

22
product, -17.0 kcal/mol relative to the reactant
C -1.4 -0.3 -2.2
C -0.7 0.3 -0.9
C -0.4 -0.8 0.1
C 0.4 -0.5 1.4
O 0.8 -1.6 2.0
C 1.6 0.4 1.1
N 2.4 -0.2 0.0
O -0.8 -1.9 -0.1
C -1.5 1.4 -0.4
N -2.0 1.4 0.7
H -1.5 0.5 -2.9
H -0.8 -1.1 -2.6
H -2.3 -0.7 -1.9
H 0.3 0.7 -1.2
H 0.3 -2.3 1.6
H 1.3 1.4 0.7
H 2.1 0.6 2.0
H 3.3 0.3 -0.1
H 2.7 -1.1 0.4
H -1.6 2.3 -1.1
H -0.3 0.1 2.0
H -2.6 2.3 0.9

Bond lengths, start to saddle to product (Å; atoms in order): O8-C9 1.49, 2.50, 3.46; N10-H21 1.01, 1.03, 2.52; C4-H21 4.40, 2.50, 1.09